Calculated reaction energies (electronic energies, gas phase; reactants and products apart; closed-shell steps only; machine-learned potential, ±0.7 kcal/mol)

product, reaction energy (kcal/mol)

**C=CCOC=S.C[C@@]1(N)N[C@@H]1F**
C=CCO.C[C@@]1(NC=S)N[C@@H]1F	-4.7

**N#C[C@@H]1CCN[C@H]1CCO**
OCCC1N=C=CCCN1	43.4  ([1,3] shift of a group)
N#CC(/C=C/CO)CCN	14.7
C=CNC(C=C=N)CCO	40.6
C=O.C[C@@H]1NCC[C@H]1C#N	19.1  (loss of formaldehyde)
N=C1[C@H](O)C[C@@H]2NCC[C@@H]12	10.6
C=N[C@@H](CCO)[C@@H](C)C#N	12.1